Computed reactions, easiest found (electronic energies, gas phase; reactants and products apart; ±0.6 kcal/mol)

Reactant: O=CNC(=S)NC=O
Product: N=CO.O=CN=C=S
Barrier: 38.1 kcal/mol
Reaction energy: 29.9 kcal/mol

Reactant: O=CNC(=S)NC=O
Product: O=C/N=C(/S)NC=O
Barrier: 43.5 kcal/mol
Reaction energy: 17.0 kcal/mol

Reactant: O=CNC(=S)NC=O
Product: O=CNC(=S)/N=C/O
Barrier: 48.2 kcal/mol
Reaction energy: 11.3 kcal/mol

Reactant: O=CNC(=S)NC=O
Product: N=COC(=S)NC=O
Barrier: 50.5 kcal/mol
Reaction energy: 22.9 kcal/mol

Reactant: C=CCBC.N=C=CC1CO1
Product: CBC[C@@H](C)[C@@H](C#N)[C@@H]1CO1
Barrier: 18.8 kcal/mol
Reaction energy: -52.0 kcal/mol

Reactant: C=CCBC.N=C=CC1CO1
Product: CBCCC[C@@H](C#N)[C@@H]1CO1
Barrier: 21.4 kcal/mol
Reaction energy: -49.8 kcal/mol

Reactant: C=CCBC.N=C=CC1CO1
Product: C=CCBC.N#CCC1CO1
Barrier: 45.5 kcal/mol
Reaction energy: -25.4 kcal/mol